Easiest reactions found, calculated (gas phase, electronic energies; reactants and products apart; from a machine-learned potential)

{
 "reactant": "CO[C@@]1(O)N=CC[C@]1(F)CF",
 "reactions_kj_mol": [
  {
   "product": "CO.O=C1N=CCC1(F)CF",
   "reaction_energy": 50,
   "barrier": 177,
   "error": 3,
   "type": "loss of methanol"
  },
  {
   "product": "COC(=O)C(F)(CF)CC=N",
   "reaction_energy": -19,
   "barrier": 206,
   "error": 3
  },
  {
   "product": "COC(=O)/N=C\\CC(F)CF",
   "reaction_energy": -26,
   "barrier": 293,
   "error": 3
  }
 ]
}
{
 "reactant": "C=C=C(C)[C@@H]1N[C@@H](CC)N1C",
 "reactions_kj_mol": [
  {
   "product": "CC#CC.CCC1N=CN1C",
   "reaction_energy": 54,
   "barrier": 208,
   "error": 3
  },
  {
   "product": "C=C=C(C)C=N.CC/C=N\\C",
   "reaction_energy": 18,
   "barrier": 217,
   "error": 9,
   "type": "retro-[2+2] cycloaddition"
  },
  {
   "product": "C=C=C(C)/C=N/C.CCC=N",
   "reaction_energy": 6,
   "barrier": 228,
   "error": 3,
   "type": "retro-[2+2] cycloaddition"
  },
  {
   "product": "C=C=CC.CCC1N=CN1C",
   "reaction_energy": 71,
   "barrier": 305,
   "error": 3
  }
 ]
}
{
 "reactant": "FC(S)C1CC1.O=c1ooo[nH]cc1Cl",
 "reactions_kj_mol": [
  {
   "product": "F.O=[NH+]/C=C(/Cl)C(=O)O[O-].S=CC1CC1",
   "reaction_energy": 20,
   "barrier": 148,
   "error": 4,
   "type": "loss of hydrogen fluoride"
  }
 ]
}
{
 "reactant": "CNSC1(O)N=C1C",
 "reactions_kj_mol": [
  {
   "product": "CNSC(=O)C(C)=N",
   "reaction_energy": -147,
   "barrier": 104,
   "error": 9
  },
  {
   "product": "C/C=N/C(=O)SNC",
   "reaction_energy": -145,
   "barrier": 184,
   "error": 3
  },
  {
   "product": "C=C1N=C1O.CNS",
   "reaction_energy": 152,
   "barrier": 261,
   "error": 2
  }
 ]
}
{
 "reactant": "C[C@@H]1C[C@H](C(=O)Cl)CN1",
 "reactions_kj_mol": [
  {
   "product": "C=NC(C)C/C=C(\\O)Cl",
   "reaction_energy": 115,
   "barrier": 182,
   "error": 3
  },
  {
   "product": "C[C@@H]1C[C@H](C=O)[C@H](Cl)N1",
   "reaction_energy": 28,
   "barrier": 244,
   "error": 3
  },
  {
   "product": "C=CCC(CN)C(=O)Cl",
   "reaction_energy": 60,
   "barrier": 303,
   "error": 3
  },
  {
   "product": "C[C@@H]1[CH-][C@H](C(=O)Cl)C[NH2+]1",
   "reaction_energy": 273,
   "barrier": 307,
   "error": 3,
   "type": "hydrogen shift"
  },
  {
   "product": "C[C@@H]1C[C@H]2CN1[C@]2(O)Cl",
   "reaction_energy": 144,
   "barrier": 395,
   "error": 3
  },
  {
   "product": "C/C=N/CC(C)C(=O)Cl",
   "reaction_energy": 35,
   "barrier": 431,
   "error": 3
  }
 ]
}
{
 "reactant": "CN=C=C=CP",
 "reactions_kj_mol": [
  {
   "product": "CN=C=C1CP1",
   "reaction_energy": -39,
   "barrier": 177,
   "error": 9
  },
  {
   "product": "C#C/C(P)=N/C",
   "reaction_energy": -17,
   "barrier": 179,
   "error": 2,
   "type": "[1,3] shift of a group"
  },
  {
   "product": "CN=C=CC=P",
   "reaction_energy": -78,
   "barrier": 180,
   "error": 2,
   "type": "[1,3] hydrogen shift"
  },
  {
   "product": "CNC#CC=P",
   "reaction_energy": -20,
   "barrier": 200,
   "error": 2,
   "type": "[1,5] hydrogen shift"
  },
  {
   "product": "C/N=C/C1=[PH]=C1",
   "reaction_energy": -31,
   "barrier": 201,
   "error": 9
  },
  {
   "product": "C=N[C]/C=C/P",
   "reaction_energy": 27,
   "barrier": 227,
   "error": 2,
   "type": "[1,4] hydrogen shift"
  }
 ]
}